Computed reactions, easiest found (electronic energies, gas phase; products apart; closed-shell steps only; ±0.8 kcal/mol)

O=C[C@]1(F)C[C@H](F)O[C@]1(F)Cl
  F.O=C[C@]1(F)C=CO[C@]1(F)Cl   Ea = 61.3 kcal/mol, reaction energy +20.2 kcal/mol
  F.O=CC1=C[C@H](F)O[C@]1(F)Cl   Ea = 63.5 kcal/mol, reaction energy +9.5 kcal/mol
  O=C(F)[C@@]1(F)C[C@H](F)O[C@H]1Cl   Ea = 66.9 kcal/mol, reaction energy -13.7 kcal/mol
  O=C[C@](F)(C[C@H](F)Cl)C(=O)F   Ea = 69.4 kcal/mol, reaction energy -3.2 kcal/mol
  F.O=C=C1C[C@H](F)O[C@]1(F)Cl   Ea = 86.6 kcal/mol, reaction energy +9.2 kcal/mol
  O=C[C@H]1[C@@H](F)[C@H](F)O[C@]1(F)Cl   Ea = 98.6 kcal/mol, reaction energy -0.5 kcal/mol